Calculated relative energies of isomers, kcal/mol (gas phase, electronic energies; best shapes found; ±0.5 kcal/mol)

NC1=NCSCO1 < N=C1NCSCO1 < N#CNCSCO < N=C=NCSCO < C=[NH+]C(=N)OC[S-]
0, 7, 16, 20, 57